Calculated relative energies of isomers, kcal/mol (electronic energies, gas phase; best shapes found; ±0.5 kcal/mol)

O=C(F)C1=CCP1  0
O=C=C=CCPF  13
O=CC1=C(F)CP1  14
O=C=C1PCC1F  14